Computed reactions and their energies (electronic energies, gas phase; relative to separate molecules; closed-shell steps only; ±1 kcal/mol)

Reactant: C=C1CP2NC12.CC1=C(O)N(C)N1F
Product: CN1C(=O)[C@](C)(C[C@@H]2CP3N[C@H]23)N1F
Reaction energy: -58.0 kcal/mol

Reactant: C=C1CP2NC12.CC1=C(O)N(C)N1F
Product: CN1C(=O)[C@](C)(C[C@H]2CP3N[C@@H]23)N1F
Reaction energy: -58.0 kcal/mol

Reactant: C=C1CP2NC12.CC1=C(O)N(C)N1F
Product: CN1C(=O)[C@](C)([C@@]2(C)CP3N[C@@H]32)N1F
Reaction energy: -59.2 kcal/mol

---

Reactant: C[O+]=C1C=CC(=C[C@H]2C[C@H]2C)C=C1
Product: COC1=C[C@H]2C(=C[CH+]1)C=CC[C@H]2C
Reaction energy: -1.7 kcal/mol